Lowest calculated barriers found (gas phase, electronic energies; reactants and products apart; closed-shell steps only)

reaction, reaction energy, barrier (kcal/mol)
C[C@H]1C=CON(CCl)[C@@H]1C>>C/C=C/C=O.C/C=N/CCl,-8 ± 1,31 ± 1
C[C@H]1C=CON(CCl)[C@@H]1C>>C[C@@H](CC=O)[C@@H](C)/N=C/Cl,-30 ± 1,31 ± 1
C[C@H]1C=CON(CCl)[C@@H]1C>>C[C@@H](CC=O)[C@@H](C)/N=C\Cl,-32 ± 1,39 ± 1
C[C@H]1C=CON(CCl)[C@@H]1C>>C/C(=N/CCl)C(C)CC=O,-29 ± 1,47 ± 1
C[C@H]1C=CON(CCl)[C@@H]1C>>C=N[C@H](C)[C@@H](C)[C@H](Cl)C=O,-24 ± 1,50 ± 2
CB/C=C(/N)O.CP(S)CF>>CBC[C@](N)(O)[C@H](F)P(C)S,-6 ± 1,65 ± 1